Ring opening, calculated barrier and reaction energy (gas phase, electronic energies; from a machine-learned potential)

(barrier, reaction energy; kJ/mol)
C1OC2=C(C2)O1 | C=C1[C]OCO1 | 18 ± 1 | -133 ± 1
OC1=C2CON2N1 | N=C(O)C1=NOC1 | 25 ± 2 | -295 ± 2
CC12CN=C1OCO2 | C=NC1=C(C)OCO1 | 94 ± 2 | -92 ± 2
CC(=O)SC(F)C1=CCO1 | C=CC(=O)C(F)SC(C)=O | 115 ± 3 | -110 ± 3
C[C@@]12OC[C@@H]1NC(Cl)=C2Cl | CC1=C(Cl)[C-](Cl)[NH+]=CCO1 | 134 ± 3 | 100 ± 3
BOCC1=CCC1C | BOC/C(C=C)=C\C | 142 ± 2 | -36 ± 2
CCC1C=C(CN)SS1 | CC/C=C\C(CN)=S=S | 142 ± 3 | 76 ± 3
O=C=C(F)C1=NCC1 | C=NC(=C)C(F)=C=O | 147 ± 2 | -13 ± 2
C[C@@H]1N[C@]12N=C2C(=O)Cl | CC1NC1=[N+]=C=C([O-])Cl | 159 ± 3 | 40 ± 3
C=C[C@@]1(F)N[C@@]1(C)Cl | C=C[C-](F)/[NH+]=C(/C)Cl | 174 ± 9 | 103 ± 2
N#CC1=NCCC(Br)=N1 | C=N/C(C#N)=N\C(=C)Br | 179 ± 3 | 119 ± 3
CC1=C(N)N=CCC1 | C=C/N=C(/N)C(=C)C | 192 ± 2 | 61 ± 2